Isomers by computed energy, kcal/mol (gas phase, no zero-point energy; best shapes found; from a machine-learned potential)

| isomer | energy |
|---|---|
| CNN(S)C(C)C(C)=O | 0 |
| CNN1SO[C@H](C)[C@H]1C | 8 ± 1 |
| C=C(O)C(C)N(S)NC | 14 ± 1 |
| C[NH2+]N([S-])C(C)C(C)=O | 17 ± 1 |

---

| isomer | energy |
|---|---|
| O=C1CC([SiH3])C(=O)O1 | 0 |
| O=C=CCC(=O)O[SiH3] | 4 ± 1 |
| O=C=C([SiH3])CC(=O)O | 17 ± 1 |
| O=C1OC(O)=CC1[SiH3] | 20 ± 1 |
| O=C=CC([SiH3])C(=O)O | 25 ± 1 |
| O=C1[O+]=C(O)CC1[SiH2-] | 76 ± 2 |

---

| isomer | energy |
|---|---|
| CCC1CC(=O)OC1=O | 0 |
| O=C1CCC(C(=O)O)C1 | 3 ± 1 |
| O=C1O[C@]2(O)CC[C@H]1C2 | 9 ± 1 |
| CCC1C=C(O)OC1=O | 22 ± 1 |
| CCC(C=C=O)C(=O)O | 25 ± 1 |
| CCC(=C=O)CC(=O)O | 26 ± 1 |

---

| isomer | energy |
|---|---|
| Cc1ccccn1 | 0 |
| C[n+]1[c-]cccc1 | 51 ± 1 |
| CN1C=C=CC=C1 | 66 ± 1 |

---

| isomer | energy |
|---|---|
| CC1CC(N)=NO1 | 0 |
| NC1=NOCCC1 | 5 ± 1 |
| C/C=C/C(N)=N\O | 9 ± 1 |
| N/C(=N/O)C1CC1 | 19 ± 1 |
| CC1CC(N)=[N+]1[O-] | 22 ± 1 |
| CCC1ON=C1N | 23 ± 1 |
| CC/C=C(/N)N=O | 26 ± 1 |

---

| isomer | energy |
|---|---|
| CC(O)CSC(N)=O | 0 |
| CC(O)CNC(O)=S | 7 ± 1 |
| CC(CS)OC(=N)O | 17 ± 1 |
| CC(O)CSC(=N)O | 17 ± 1 |